Loss of methane, calculated reaction energy (gas phase, electronic energies; reactants and products apart; closed-shell steps only; from a machine-learned potential)

(reaction energy; kJ/mol)
C/N=C\C(C)C#N | C.C=N/C=C\C#N | 67 ± 2
C=N/C(OCSCC)=C(\C)O | C.C=NC(=C=O)OCSCC | 115 ± 3
CO/N=C1\CCC1(C)[SiH3] | C.CC1([SiH3])CC=C1N=O | 122 ± 9
C[SiH2][C@](F)(Cl)C[C@H](O)Cl | C.F[C@@]1(Cl)C[C@@H](Cl)O[SiH2]1 | -50 ± 3
C=C(C)CC(=O)N(C)CCO | C.C#CCC(=O)N(C)CCO | 161 ± 3
CC(=O)O.O=C(O)CS(=O)(=O)Cl | C.O=C(O)CS(=O)(=O)Cl.O=C=O | -28 ± 4
CC(=O)N(C)CB(O)O | C.CN1CB(O)OC1=O | 21 ± 3
C=C(Cl)C(C)(O)/C(C)=C(/C)O | C.C=C(Cl)C(=O)/C(C)=C(/C)O | 9 ± 3
C=C/C(N)=C(\CC)SC | C.C=CC(=N)C(=S)CC | 72 ± 3